Calculated barriers (gas phase, electronic energies; closed-shell steps only)

O=[C:2]([CH:1](C=[CH2:4])Cc1ccco1)[OH:3] → C(=[CH:1]\Cc1ccco1)/[CH3:4].O=[C:2]=[O:3] (loss of carbon dioxide): broken C1-C2, O3-H5; formed C4-H5; activation energy 179 ± 2 kJ/mol

C=CC(C[c:2]1occ[cH:3]1)C(=O)[OH:1] → C=C[C@@H]1C[C@@:2]2(OC=C[CH2:3]2)[O:1]C1=O (rearrangement): broken O1-H4; formed O1-C2, C3-H4; activation energy 223 ± 2 kJ/mol

C=C[CH:1](Cc1ccco1)[C:2](=O)[OH:3] → C=C[CH2:1]Cc1ccco1.O=[C:2]=[O:3] (loss of carbon dioxide): broken C1-C2, O3-H4; formed C1-H4; activation energy 309 ± 2 kJ/mol

CC[CH:2](C(=O)O)[CH2:1][Cl:3] → CC[C:2](C(=O)O)=[CH2:1].[ClH:3] (loss of hydrogen chloride): broken C1-Cl3, C2-H4; formed Cl3-H4; activation energy 252 ± 2 kJ/mol

CC[CH:1](CCl)[C:2](=O)[OH:3] → CC[CH2:1]CCl.O=[C:2]=[O:3] (loss of carbon dioxide): broken C1-C2, O3-H4; formed C1-H4; activation energy 313 ± 2 kJ/mol

CC[CH:1](CCl)C(O)=[O:2] → CC[C:1](CCl)=C(O)[OH:2] ([1,3] hydrogen shift): broken C1-H3; formed O2-H3; activation energy 323 ± 2 kJ/mol

CC[CH:1](CCl)[C:2](=O)[OH:3] → CC[C:1](CCl)=[C:2]=O.[OH2:3] (loss of water): broken C1-H4, C2-O3; formed O3-H4; activation energy 331 ± 2 kJ/mol

CC[CH:1](CCl)[C:2](=O)[OH:3] → CC[CH:1](CCl)[OH:3].[O+]#[C-:2] (loss of carbon monoxide): broken C1-C2, C2-O3; formed C1-O3; activation energy 434 ± 2 kJ/mol

OC([CH:2](OC(F)(F)F)[CH2:1]c1scc[cH:4]1)=[O:3] → O/C(=[CH:2]/OC(F)(F)F)[O:3][CH:4]1C=CSC1=[CH2:1] ([3,3] sigmatropic shift): broken C1-C2; formed O3-C4; activation energy 286 ± 5 kJ/mol

O=[C:2]([CH:1](Cc1cccs1)OC(F)(F)F)[OH:3] → O=[C:2]=[C:1](Cc1cccs1)OC(F)(F)F.[OH2:3] (loss of water): broken C1-H4, C2-O3; formed O3-H4; activation energy 340 ± 4 kJ/mol

C[CH:1](c1ccnc[cH:4]1)[C:2](=O)[OH:3] → C/[CH:1]=C1/C=CN=C[CH2:4]1.O=[C:2]=[O:3] (loss of carbon dioxide): broken C1-C2, O3-H5; formed C4-H5; activation energy 239 ± 3 kJ/mol

C[CH:1](c1ccncc1)[C:2](=O)[OH:3] → C[CH2:1]c1ccncc1.O=[C:2]=[O:3] (loss of carbon dioxide): broken C1-C2, O3-H4; formed C1-H4; activation energy 320 ± 3 kJ/mol

CC(C(=O)[OH:1])c1ccn[cH:2][cH:3]1 → C[C@H]1C(=O)[O:1][C@H:3]2C1=CC=N[CH2:2]2 (rearrangement): broken O1-H4; formed O1-C3, C2-H4; activation energy 362 ± 3 kJ/mol

CC(C(=O)[OH:1])[c:2]1ccnc[cH:3]1 → C[C@H]1C(=O)[O:1][C@H:3]2C=NC=C[C@H:2]12 (rearrangement): broken O1-H4; formed O1-C3, C2-H4; activation energy 397 ± 3 kJ/mol

C[CH:1](C(O)=[O:2])[SiH3:3] → C/[CH:1]=C(/O)[O:2][SiH3:3] ([1,3] shift of a group): broken C1-Si3; formed O2-Si3; activation energy 152 ± 2 kJ/mol

C[CH:1]([SiH3])C(O)=[O:2] → C[C:1]([SiH3])=C(O)[OH:2] ([1,3] hydrogen shift): broken C1-H3; formed O2-H3; activation energy 284 ± 2 kJ/mol

C[CH:1]([SiH3])[C:2](=O)[OH:3] → C[CH2:1][SiH3].O=[C:2]=[O:3] (loss of carbon dioxide): broken C1-C2, O3-H4; formed C1-H4; activation energy 303 ± 2 kJ/mol

C[CH:1]([SiH3])[C:2](=O)[OH:3] → C[C:1]([SiH3])=[C:2]=O.[OH2:3] (loss of water): broken C1-H4, C2-O3; formed O3-H4; activation energy 309 ± 2 kJ/mol

CC(=O)CC[CH:1](C(C)=[O:4])[C:2](=O)[OH:3] → CC(=O)CC/[CH:1]=C(/C)[OH:4].O=[C:2]=[O:3] (loss of carbon dioxide): broken C1-C2, O3-H5; formed O4-H5; activation energy 131 ± 2 kJ/mol

CC([CH2:1]CC(C(=O)O)[C:3](C)=[O:4])=[O:2] → CC1=[CH:1]C[C@H](C(=O)O)[C@:3](C)([OH:4])[O:2]1 (rearrangement): broken C1-H5; formed O2-C3, O4-H5; activation energy 156 ± 2 kJ/mol

CC(=O)C(C[CH2:1]C(C)=[O:2])C(=O)O → CC(=O)C(C/[CH:1]=C(/C)[OH:2])C(=O)O ([1,3] hydrogen shift): broken C1-H3; formed O2-H3; activation energy 304 ± 2 kJ/mol

CC(=O)CC[CH:1](C(C)=O)[C:2](=O)[OH:3] → CC(=O)CC[C:1](C(C)=O)=[C:2]=O.[OH2:3] (loss of water): broken C1-H4, C2-O3; formed O3-H4; activation energy 311 ± 2 kJ/mol